Calculated reactions, lowest barriers found (electronic energies, gas phase; products apart; closed-shell steps only; machine-learned potential, ±0.03 eV)

Reactions of C[C@@H]1CC(=O)N2O[C@]12C
- C=C1C(C)CC(=O)N1O: energy change -0.59 eV, activation energy 2.94 eV

* * *

Reactions of C/N=C(C)/N=C(/Cl)CSC
- CN/C(C)=N\C(Cl)=C\SC: energy change -0.03 eV, activation energy 1.19 eV  ([1,5] hydrogen shift)
- CSCC1(Cl)N=C(C)N1C: energy change +0.28 eV, activation energy 1.31 eV  (ring closure (ring of 4))
- C=C(Cl)/N=C(/C)N(C)SC: energy change +0.59 eV, activation energy 2.10 eV  ([1,5] shift of a group)
- C=C(Cl)N/C(C)=N/C.C=S: energy change +1.22 eV, activation energy 2.12 eV
- [CH2-][S+]1CC(Cl)N=C(C)N1C: energy change +1.50 eV, activation energy 2.66 eV